Computed reactions, easiest found (electronic energies, gas phase; products apart; closed-shell steps only; machine-learned potential)

reactant: C[C@@]1(O)CNO[C@@H]1F
product: CC(=O)CN.O=CF
barrier: 42.0 ± 2.1 kcal/mol
reaction energy: -28.0 ± 0.6 kcal/mol

reactant: C[C@@]1(O)CNO[C@@H]1F
product: CC1(O)C[NH+]([O-])C1F
barrier: 65.1 ± 2.1 kcal/mol
reaction energy: 33.7 ± 0.6 kcal/mol

reactant: C[C@@]1(O)CNO[C@@H]1F
product: CC1=CNOC1F.O
barrier: 74.0 ± 0.6 kcal/mol
reaction energy: 11.6 ± 0.6 kcal/mol

reactant: C[C@@]1(O)CNO[C@@H]1F
product: CNOC(F)C(C)=O
barrier: 88.1 ± 0.6 kcal/mol
reaction energy: 8.4 ± 0.6 kcal/mol

---

reactant: C[C@@H]1CNO[C@]2(CS2)N1
product: CC1CNOC(C[S-])=[NH+]1
barrier: 10.7 ± 0.6 kcal/mol
reaction energy: 4.3 ± 0.6 kcal/mol

reactant: C[C@@H]1CNO[C@]2(CS2)N1
product: C[C@@H]1CNO[C@@H](C=S)N1
barrier: 49.7 ± 0.6 kcal/mol
reaction energy: 5.9 ± 0.6 kcal/mol

---

reactant: CCC1NCNCC1=O
product: C=NC(CC)C(=O)CN
barrier: 60.3 ± 0.6 kcal/mol
reaction energy: 9.7 ± 0.6 kcal/mol

reactant: CCC1NCNCC1=O
product: C=NCC(=O)C(N)CC
barrier: 60.3 ± 0.6 kcal/mol
reaction energy: 10.5 ± 0.6 kcal/mol

reactant: CCC1NCNCC1=O
product: CC[C@@H]1N2CNC[C@@]12O
barrier: 62.2 ± 0.6 kcal/mol
reaction energy: 17.9 ± 0.6 kcal/mol

reactant: CCC1NCNCC1=O
product: C=C.OC1=CNCNC1
barrier: 66.3 ± 0.7 kcal/mol
reaction energy: 36.4 ± 0.6 kcal/mol

reactant: CCC1NCNCC1=O
product: C=C(O)C(CC)NC=N
barrier: 67.1 ± 0.7 kcal/mol
reaction energy: 1.8 ± 0.7 kcal/mol

reactant: CCC1NCNCC1=O
product: CC/C=C(\O)CNC=N
barrier: 67.7 ± 0.7 kcal/mol
reaction energy: 0.8 ± 0.6 kcal/mol

reactant: CCC1NCNCC1=O
product: CC[C@@H]1NCN2C[C@]12O
barrier: 68.9 ± 0.6 kcal/mol
reaction energy: 18.3 ± 0.6 kcal/mol

reactant: CCC1NCNCC1=O
product: CCC1NCNC=C1O
barrier: 70.3 ± 0.6 kcal/mol
reaction energy: 8.5 ± 0.6 kcal/mol

reactant: CCC1NCNCC1=O
product: CC/C=N/CNCC=O
barrier: 85.8 ± 0.6 kcal/mol
reaction energy: 17.0 ± 0.6 kcal/mol

---

reactant: N[C@@]1(C=O)C[C@@H]1P
product: NC(=C=O)CCP
barrier: 50.0 ± 0.6 kcal/mol
reaction energy: 2.4 ± 0.5 kcal/mol

reactant: N[C@@]1(C=O)C[C@@H]1P
product: N/C(=C\O)CC=P
barrier: 50.1 ± 0.5 kcal/mol
reaction energy: 2.2 ± 0.5 kcal/mol

reactant: N[C@@]1(C=O)C[C@@H]1P
product: CC(P)C(N)=C=O
barrier: 50.7 ± 0.6 kcal/mol
reaction energy: 2.0 ± 0.5 kcal/mol

reactant: N[C@@]1(C=O)C[C@@H]1P
product: NC(C=O)/C=C/P
barrier: 51.9 ± 0.5 kcal/mol
reaction energy: -1.1 ± 0.5 kcal/mol

reactant: N[C@@]1(C=O)C[C@@H]1P
product: N[C@]12COP[C@H]1C2
barrier: 67.6 ± 2.1 kcal/mol
reaction energy: -16.2 ± 0.5 kcal/mol